Lowest calculated barriers found (gas phase, electronic energies; ±0.5 kcal/mol)

reaction, barrier, reaction energy (kcal/mol)
CC(C)(Cl)C#CN>>CC(C)=C=C(N)Cl,35,-2
CC(C)(Cl)C#CN>>CC(C#CN)CCl,64,1
CC(C)(Cl)C#CN>>CC(C)(Cl)C=C=N,74,-13